CC(C)CS(=O)(=O)Cl with 5 partners: lowest computed barriers found (gas phase, electronic energies; relative to the pair in contact; products in contact; machine-learned potential, ±0.8 kcal/mol)

- cyanomethanide → CC#N.CC(C)C=S(=O)([O-])Cl (barrier 6.2 kcal/mol, reaction energy -23.4 kcal/mol)
- acetate → CC(=O)O.CC(C)C=S(=O)([O-])Cl (barrier 8.0 kcal/mol, reaction energy +6.4 kcal/mol)
- cyanide → C#N.CC(C)C=S(=O)([O-])Cl (barrier 8.5 kcal/mol, reaction energy +1.0 kcal/mol)
- bromide → CC(C)CBr.O=S([O-])Cl (barrier 20.9 kcal/mol, reaction energy -7.6 kcal/mol)
- dihydrogen phosphate → C=C(C)C.O=P(O)(O)O.O=S([O-])Cl (barrier 30.1 kcal/mol, reaction energy -0.3 kcal/mol)